Computed reactions and barriers (electronic energies, gas phase; products apart)

reactant: C[C@@H]([C@H]1CC[C:1](C)=C1[CH3:2])[CH:3]=[O:4]
product: C[C@H]1[C@H]2CC[C@:1](C)(C2=[CH2:2])[C@@H:3]1[OH:4]
bonds: broken C2-H5; formed C1-C3, O4-H5
reaction energy: 8 ± 2 kJ/mol
barrier: 191 ± 2 kJ/mol

reactant: CC1=[C:1](C)[C@@H]([C@H](C)[CH:2]=[O:3])C[CH2:4]1
product: CC1=[CH:4]C[C@@H]2[C@H](C)[CH2:2][O:3][C@:1]12C
bonds: broken C4-H5; formed C1-O3, C2-H5
reaction energy: -9 ± 2 kJ/mol
barrier: 222 ± 2 kJ/mol

reactant: CC1=C(C)[C@@H:1]([C@H:2](C)C=O)[CH2:3]C1
product: C/C(C[CH3:3])=C(C)/[CH:1]=[C:2](\C)C=O
bonds: broken C1-C3, C2-H4; formed C3-H4
reaction energy: 53 ± 2 kJ/mol
barrier: 382 ± 2 kJ/mol

reactant: COC(=S)[N:2](C#[CH:1])[NH:3][CH3:4]
product: COC(=S)[N:2]=C=[CH2:1].[NH:3]=[CH2:4]
bonds: broken N2-N3, C4-H5; formed C1-H5
reaction energy: -58 ± 3 kJ/mol
barrier: 164 ± 3 kJ/mol

reactant: C#C[N:1](C(OC)=[S:4])[NH:2][CH3:3]
product: C#C/[N:1]=C(\OC)[SH:4].[NH:2]=[CH2:3]
bonds: broken N1-N2, C3-H5; formed S4-H5
reaction energy: 21 ± 3 kJ/mol
barrier: 179 ± 3 kJ/mol

reactant: COC(=S)N(C#[CH:1])[NH:2]C
product: COC(=S)N1[C-]=[CH:1][NH+:2]1C
bonds: formed C1-N2
reaction energy: 167 ± 3 kJ/mol
barrier: 221 ± 3 kJ/mol

reactant: COC(=S)[N:2](C#[CH:1])[NH:3]C
product: COC(=S)[N:2]=C=[CH:1][NH:3]C
bonds: broken N2-N3; formed C1-N3
reaction energy: -108 ± 3 kJ/mol
barrier: 248 ± 9 kJ/mol

reactant: COC(=S)N(C#[CH:1])[NH:2]C
product: COC(=S)/[N+]([C-]=[CH2:1])=[N:2]\C
bonds: broken N2-H3; formed C1-H3
reaction energy: 132 ± 3 kJ/mol
barrier: 284 ± 3 kJ/mol